Easiest reactions found, calculated (electronic energies, gas phase; products apart, ions in contact; ±0.8 kcal/mol)

**CN/C(=C(/C)N)N(C)O**

| product | barrier (kcal/mol) | reaction energy (kcal/mol) |
|---|---|---|
| C/N=C(\NC)C(C)(N)O | 29.6 | -50.9 |

* * *

**CO[C@](N)(NCCl)[C@H](N)CBr**

| product | barrier (kcal/mol) | reaction energy (kcal/mol) |
|---|---|---|
| C=[NH+][C@@](N)(OC)[C@H](N)CBr.[Cl-] | 25.1 | 12.7 |
| CO.N/C(=N\CCl)C(N)CBr | 44.8 | 7.2 |
| CO.N=C(NCCl)C(N)CBr | 48.1 | 8.1 |
| CNCCl.NC(=O)C(N)CBr | 72.4 | -10.2 |